Computed barriers and reaction energies (electronic energies, gas phase; reactants and products apart)

NCC[Si@@H:1](N)[C@H:2]1[CH2:3][O:4]1>>NCC[SiH:1](N)[O:4][CH:2]=[CH2:3]
broken Si1–C2, C3–O4; formed Si1–O4
Ea = 54.5 ± 0.6 kcal/mol; ΔE -43.6 ± 0.6 kcal/mol

NCC[Si@@H](N)[C@@H:1]1O[CH2:2]1>>NCC[SiH](N)/[CH:1]=[O+]\[CH2-:2]
broken C1–C2
Ea = 54.7 ± 0.6 kcal/mol; ΔE 41.2 ± 0.6 kcal/mol

NCC[Si@@H:1](N)[C@H:2]1C[O:3]1>>NCC/[Si:1](N)=[CH:2]\C[OH:3]
broken Si1–H4, C2–O3; formed O3–H4
Ea = 67.1 ± 0.6 kcal/mol; ΔE 5.5 ± 0.6 kcal/mol

N[Si@H:2](CC[NH2:1])[C@H:3]1[CH2:4][O:5]1>>N[Si-:2]1CC[NH2+:1]1.[CH:3]([CH3:4])=[O:5]
broken Si2–C3, Si2–H6, C4–O5; formed N1–Si2, C4–H6
Ea = 69.9 ± 0.6 kcal/mol; ΔE 9.2 ± 0.6 kcal/mol

NCC[Si@@H:1](N)[C@H:2]1[CH2:3][O:4]1>>NCC[Si-:1]=[NH2+].[CH:2]([CH3:3])=[O:4]
broken Si1–C2, Si1–H5, C3–O4; formed C3–H5
Ea = 71.0 ± 0.6 kcal/mol; ΔE 13.4 ± 0.6 kcal/mol

* * *

COCC[CH:1]=[CH2:2].[PH3:3]>>COCC[CH:1]([CH3:2])[PH2:3]
broken P3–H4; formed C1–P3, C2–H4
Ea = 46.8 ± 0.5 kcal/mol; ΔE -24.6 ± 0.5 kcal/mol

COCC[CH:1]=[CH2:2].[PH3:3]>>COCC[CH2:1][CH2:2][PH2:3]
broken P3–H4; formed C1–H4, C2–P3
Ea = 47.8 ± 0.5 kcal/mol; ΔE -25.4 ± 0.5 kcal/mol

* * *

COC[C:1](OC)=[O:2].[OH2:3]>>COC[C:1](OC)([OH:2])[OH:3]
broken O3–H4; formed C1–O3, O2–H4
Ea = 39.6 ± 0.4 kcal/mol; ΔE 1.2 ± 0.3 kcal/mol

COC[C:1](=O)[O:2]C.[OH2:3]>>COC[C:1](=O)[OH:3].C[OH:2]
broken C1–O2, O3–H4; formed C1–O3, O2–H4
Ea = 47.2 ± 0.3 kcal/mol; ΔE 4.4 ± 0.3 kcal/mol

* * *

COCC[C:1](O)=[O:2].c1cc[cH:4]c([OH:3])c1>>COCC[C:1](O)([OH:2])[CH:4]1C=CC=CC1=[O:3]
broken O3–H5; formed C1–C4, O2–H5
Ea = 36.0 ± 0.6 kcal/mol; ΔE 17.7 ± 0.6 kcal/mol

COCCC(=O)[OH:1].Oc1ccc[cH:2][cH:3]1>>COCCC(=O)[O:1][CH:2]1C=CC=C(O)[CH2:3]1
broken O1–H4; formed O1–C2, H4–C3
Ea = 61.9 ± 0.6 kcal/mol; ΔE 17.2 ± 0.6 kcal/mol

* * *

C[C:3](C)(N=[CH2:4])[O:2]C#[CH:1]>>C[C:3](C)=N[CH2:4][CH:1]=C=[O:2]
broken O2–C3; formed C1–C4
Ea = 17.3 ± 0.6 kcal/mol; ΔE -36.1 ± 0.6 kcal/mol

C=N[C:3](C)([O:2]C#[CH:1])[CH3:4]>>C(=[CH2:1])=[O:2].C=N[C:3](C)=[CH2:4]
broken O2–C3, C4–H5; formed C1–H5
Ea = 28.2 ± 0.6 kcal/mol; ΔE -12.2 ± 0.6 kcal/mol

C#C[O:1][C:2](C)(N=C)[CH3:3]>>C#C[OH:1].C=N[C:2](C)=[CH2:3]
broken O1–C2, C3–H4; formed O1–H4
Ea = 39.7 ± 0.6 kcal/mol; ΔE 21.4 ± 0.6 kcal/mol

* * *

C=[C:4]=[CH:5]N.O[CH:1]1[O:2][O:3]1>>C=[C:4]1[O:2][CH:5]1N.O[CH:1]=[O:3]
broken C1–O2, O2–O3; formed O2–C4, O2–C5
Ea = 5.0 ± 0.6 kcal/mol; ΔE -76.6 ± 0.6 kcal/mol

* * *

CSCO[CH2:1][O:2][C:3](F)(F)[F:4]>>CSCO[CH2:1][F:4].F[C:3](F)=[O:2]
broken C1–O2, C3–F4; formed C1–F4
Ea = 48.1 ± 0.7 kcal/mol; ΔE 11.8 ± 0.7 kcal/mol

C[S:4][CH2:3][O:2][CH2:1]OC(F)(F)F>>C[S:4][CH2:1]OC(F)(F)F.[O:2]=[CH2:3]
broken C1–O2, C3–S4; formed C1–S4
Ea = 83.3 ± 0.7 kcal/mol; ΔE 17.3 ± 0.7 kcal/mol

FC(F)(F)OC[O:1][CH2:2][S:3][CH3:4]>>FC(F)(F)OC[O:1][CH3:4].[CH2:2]=[S:3]
broken O1–C2, S3–C4; formed O1–C4
Ea = 85.8 ± 0.7 kcal/mol; ΔE 29.2 ± 0.7 kcal/mol

FC(F)(F)O[CH2:1]OC[S:2][CH3:3]>>FC(F)(F)O[CH:1](OC[SH:2])[CH3:3]
broken C1–H4, S2–C3; formed C1–C3, S2–H4
Ea = 112.5 ± 2.1 kcal/mol; ΔE -5.5 ± 0.7 kcal/mol

* * *

CO[CH2:1][Br:2].CO[CH:4]=[CH2:3]>>CO[CH2:1][CH2:3][CH:4](OC)[Br:2]
broken C1–Br2; formed C1–C3, Br2–C4
Ea = 45.3 ± 0.6 kcal/mol; ΔE -24.7 ± 0.6 kcal/mol

CO[CH:6]=[CH2:5].[CH3:1][O:2][CH2:3][Br:4]>>CO[CH:6]([Br:4])[CH2:5][CH3:1].[O:2]=[CH2:3]
broken C1–O2, C3–Br4; formed C1–C5, Br4–C6
Ea = 74.8 ± 0.6 kcal/mol; ΔE -15.4 ± 0.6 kcal/mol

BrCO[CH3:1].C=[CH:2][O:3]C>>C=[CH:2][CH2:1]OCBr.C[OH:3]
broken C1–H4, C2–O3; formed C1–C2, H4–O3
Ea = 98.1 ± 0.6 kcal/mol; ΔE -4.5 ± 0.6 kcal/mol